Computed reactions and barriers (gas phase, electronic energies; products apart, ions in contact; ±0.6 kcal/mol)

CC([C@@H:3](Cl)[C@@H:2](C)[NH:1]C)=[O:4]>>C/C(=[CH:3]\Cl)[OH:4].C/[N:1]=[CH:2]/C
broken N1–H5, C2–C3; formed O4–H5
reaction energy 28.9 kcal/mol, barrier 39.1 kcal/mol

CC([C@@H:2](Cl)[C@@H](C)[NH:1]C)=[O:3]>>C/C(=[C:2](\Cl)C(C)[NH:1]C)[OH:3]
broken N1–H4, C2–H5; formed N1–H5, O3–H4
reaction energy 6.2 kcal/mol, barrier 46.2 kcal/mol

CN[C@H:1]([CH3:2])[C@@H:3](C(C)=O)[Cl:4]>>C/[NH+]=[CH:1]/[CH:3](C(C)=O)[CH3:2].[Cl-:4]
broken C1–C2, C3–Cl4; formed C2–C3
reaction energy 0.2 kcal/mol, barrier 55.3 kcal/mol

C[C@@H](N[CH3:1])[C@H](Cl)[C:2](C)=[O:3]>>C[C@H]1N[CH2:1][C@@:2](C)([OH:3])[C@H]1Cl
broken C1–H4; formed C1–C2, O3–H4
reaction energy -5.9 kcal/mol, barrier 82.8 kcal/mol